Retro-[4+2] cycloaddition, calculated (gas phase, electronic energies; products apart; closed-shell steps only)

(barrier, reaction energy; kJ/mol)
- FC1=COOCC1 → C=C(F)C=O.C=O: 36 ± 2, -152 ± 2
- CC1(O)C=C=NCC1 → C/C(O)=C\C#N.C=C: 93 ± 3, -93 ± 2
- C=C=NC1=C=C([SiH2]C)NCO1 → C=C=NC#CC(=N)[SiH2]C.C=O: 120 ± 3, 46 ± 3
- FC1=C=CCCC1 → C#CC(=C)F.C=C: 202 ± 2, 87 ± 2
- COC[C@@H]1C=CCC[C@@H]1N → C=C/C=C/COC.C=CN: 255 ± 3, 168 ± 3
- CS[C@@H]1CCC=C[C@@H]1Br → C=C/C=C/Br.C=CSC: 274 ± 3, 184 ± 3
- C=CC[C@@H]1CCC=C[C@@H]1C(F)(F)F → C=C/C=C/C(F)(F)F.C=CCC=C: 275 ± 4, 183 ± 4
- CC(C)(C)C1CC=CCC1 → C=CC(C)(C)C.C=CC=C: 286 ± 2, 175 ± 2
- FC1C=CCCC1 → C=C.C=C/C=C/F: 290 ± 2, 197 ± 2
- ClC1=NOCCC1Cl → C=C.O=N/C(Cl)=C\Cl: 303 ± 2, 221 ± 2